Isomers by computed energy, kJ/mol (gas phase, electronic energies; best shapes found; ±3 kJ/mol)

isomer,energy
C/[BH-]=C/C(=C=O)C(C)=[OH+],0
CB/C=C1\C(=O)C1(C)O,79
C/B=C/C1=C(O)C1(C)O,154

isomer,energy
CC[C@H]1CC[C@@H](C#N)N1C=O,0
C[C@H]1C(=N)[C@@H]2CC[C@H]1N2C=O,25
N#C[C@@H]1CC[C@@H]2CC[C@@H](O)N21,29
CC/C=C\CC(C#N)/N=C/O,103
CCC(CCC=C=N)N=C=O,111

isomer,energy
N=CN1CC(=O)C1S,0
C[C@]12ONC=N[C@H]1S2,110
C[C@]12ON=CN1[C@H]2S,136
C=C1ONC=NC1S,137

isomer,energy
CCN/C(Br)=N/OCC,0
CC/N=C(\Br)NOCC,18
CC/N=C(\Br)[NH+]([O-])CC,112